Computed reactions, easiest found (electronic energies, gas phase; relative to the pair in contact; products in contact; ±2 kJ/mol)

product, barrier, reaction energy (kJ/mol)

From COC[SiH2]Cl.[OH-]
CO[CH-][SiH2]Cl.O	11	-31

* * *

From C=C(C)[SiH2]Cl.C=[NH2+]
C[C+](CCN)[SiH2]Cl	41	36
C=C(C)C[NH2+][SiH2]Cl	67	-149
C=[NH+]C(C)(C)[SiH2]Cl	108	-106
C=[NH+][SiH](Cl)C(=C)C.[H][H]	155	-41